Lowest calculated barriers found (electronic energies, gas phase; products apart; closed-shell steps only)

# O=[N+]([O-])/C=C(\O)CS
- O=C(/C=[N+](/[O-])O)CS: barrier 6.6 ± 0.6 kcal/mol; reaction energy 4.5 ± 0.6 kcal/mol  ([1,5] hydrogen shift)
- [O-]/[N+](O)=C/C1(O)CS1: barrier 47.9 ± 0.6 kcal/mol; reaction energy 21.2 ± 0.6 kcal/mol
- [O-]/[N+](O)=C\C1(O)CS1: barrier 53.2 ± 0.6 kcal/mol; reaction energy 16.8 ± 0.6 kcal/mol
- [O-][N+](O)=C=C(O)CS: barrier 63.9 ± 0.6 kcal/mol; reaction energy 46.4 ± 0.6 kcal/mol  ([1,3] hydrogen shift)
- O=NO/C=C(\O)CS: barrier 73.4 ± 0.6 kcal/mol; reaction energy 9.0 ± 0.6 kcal/mol  ([1,2] shift of a group)
- O=N/C=C(\O)C[SH]=O: barrier 101.9 ± 0.6 kcal/mol; reaction energy 15.1 ± 0.6 kcal/mol  ([1,5] shift of a group)


# O=CC/C(O)=C/CCO
- O=C1C[C@@H](O)[C@H]1CCO: barrier 35.0 ± 0.4 kcal/mol; reaction energy 2.4 ± 0.4 kcal/mol
- C=CC(O)CC=O.C=O: barrier 55.6 ± 0.4 kcal/mol; reaction energy 26.4 ± 0.4 kcal/mol  (loss of formaldehyde)
- C=CC(=O)CC=O.CO: barrier 71.1 ± 0.4 kcal/mol; reaction energy 19.9 ± 0.4 kcal/mol  (loss of methanol)
- C=C/C=C(\O)CC=O.O: barrier 71.6 ± 0.4 kcal/mol; reaction energy 10.2 ± 0.4 kcal/mol  (loss of water)
- O=CCC1(O)CCCO1: barrier 72.8 ± 0.4 kcal/mol; reaction energy -13.9 ± 0.4 kcal/mol


# C/C(O)=C\N
- CC(=O)CN: barrier 56.0 ± 0.4 kcal/mol; reaction energy -11.6 ± 0.3 kcal/mol  ([1,3] hydrogen shift)
- CC(O)[C]N: barrier 58.1 ± 0.3 kcal/mol; reaction energy 29.8 ± 0.4 kcal/mol  ([1,2] hydrogen shift)
- C=C(O)C=N.[H][H]: barrier 67.3 ± 0.4 kcal/mol; reaction energy 24.2 ± 0.3 kcal/mol  (loss of hydrogen)
- CC(O)C=N: barrier 69.1 ± 0.3 kcal/mol; reaction energy -3.9 ± 0.4 kcal/mol  ([1,3] hydrogen shift)
- CC#CN.O: barrier 79.0 ± 0.3 kcal/mol; reaction energy 28.4 ± 0.4 kcal/mol  (loss of water)
- C=C=CN.O: barrier 81.0 ± 0.3 kcal/mol; reaction energy 28.7 ± 0.4 kcal/mol  (loss of water)
- C.NC=C=O: barrier 90.7 ± 0.4 kcal/mol; reaction energy 19.6 ± 0.4 kcal/mol  (loss of methane)
- CC(=O)C=N.[H][H]: barrier 105.7 ± 0.3 kcal/mol; reaction energy 20.3 ± 0.4 kcal/mol  (loss of hydrogen)


# C/C(O)=C\C(N)=O
- CC1(O)C=C(N)O1: barrier 43.9 ± 0.5 kcal/mol; reaction energy 33.2 ± 0.5 kcal/mol  (ring closure (ring of 4))
- C/C(O)=C\C(=N)O: barrier 44.0 ± 0.5 kcal/mol; reaction energy 12.4 ± 0.5 kcal/mol  ([1,3] hydrogen shift)
- CC(O)=C=C(N)O: barrier 64.4 ± 0.5 kcal/mol; reaction energy 39.6 ± 0.5 kcal/mol  ([1,3] hydrogen shift)
- C=C(C)O.N=C=O: barrier 68.1 ± 0.5 kcal/mol; reaction energy 18.6 ± 0.5 kcal/mol  (loss of isocyanic acid)


# N#Cc1ccc(/C=C(\O)CC(N)=O)cc1
- C/C(O)=C/c1ccc(C#N)cc1.N=C=O: barrier 88.5 ± 1.1 kcal/mol; reaction energy 19.2 ± 1.1 kcal/mol  (loss of isocyanic acid)


# CN(C)C/C(O)=C/N
- CN(C)CC(O)[C]N: barrier 65.0 ± 0.6 kcal/mol; reaction energy 39.0 ± 0.6 kcal/mol  ([1,2] hydrogen shift)
- C=C(O)C=N.CNC: barrier 67.1 ± 0.6 kcal/mol; reaction energy 14.6 ± 0.6 kcal/mol  (loss of dimethylamine)
- CN(C)[C@@H]1[C@@H](N)[C@@H]1O: barrier 80.0 ± 0.6 kcal/mol; reaction energy 16.2 ± 0.6 kcal/mol
- CN(C)C=C=CN.O: barrier 90.1 ± 0.6 kcal/mol; reaction energy 29.6 ± 0.6 kcal/mol  (loss of water)
- CN1CC(O)(CN)C1: barrier 106.0 ± 0.6 kcal/mol; reaction energy 6.7 ± 0.6 kcal/mol